Easiest reactions found, calculated (gas phase, no zero-point energy; products apart)

Start: CN(O)C(=O)C1=NC1
- CN([O-])C(=O)C1=[NH+]C1: activation energy 35.8 ± 0.6 kcal/mol, ΔE = 32.9 ± 2.1 kcal/mol  ([1,5] hydrogen shift)
- C/N=C1\ON(C)C1=O: activation energy 49.8 ± 0.6 kcal/mol, ΔE = -15.8 ± 0.6 kcal/mol
- C[NH+]([O-])C(=O)C1=NC1: activation energy 59.8 ± 0.6 kcal/mol, ΔE = 32.4 ± 0.6 kcal/mol  ([1,2] hydrogen shift)
- C=NC(=O)C1=NC1.O: activation energy 72.7 ± 0.6 kcal/mol, ΔE = -10.4 ± 0.6 kcal/mol  (loss of water)